[R]C1CC1: computed barriers against R (gas phase, electronic energies; closed-shell steps only; lowest routes found; machine-learned potential)

R = cyclobutyl: C1CC(C2CC2)C1 → C=CCC1CCC1

| R | barrier (kcal/mol) | reaction energy (kcal/mol) |
|---|---|---|
| 2-thienyl | 60.3 ± 2.1 | -5.1 ± 0.6 |
| vinyl | 62.5 ± 2.0 | -4.3 ± 0.2 |
| 2-furyl | 62.6 ± 2.0 | -4.7 ± 0.3 |
| isopropenyl | 62.9 ± 2.0 | -5.4 ± 0.2 |
| acetyl | 63.4 ± 2.0 | -1.9 ± 0.2 |
| 4-pyridyl | 63.4 ± 2.1 | -4.3 ± 0.6 |
| 4-fluorophenyl | 63.6 ± 2.1 | -5.0 ± 0.7 |
| allyl | 64.3 ± 2.0 | -5.6 ± 0.2 |
| cyano | 65.1 ± 0.4 | -5.0 ± 0.3 |
| methylthio | 66.4 ± 2.0 | -6.2 ± 0.3 |
| acetamido | 66.9 ± 2.1 | -6.5 ± 0.5 |
| amino | 67.1 ± 0.3 | -4.5 ± 0.3 |
| dimethylamino | 67.3 ± 0.4 | -4.3 ± 0.4 |
| methoxymethyl | 68.3 ± 0.3 | -5.8 ± 0.2 |
| methoxy | 69.1 ± 0.3 | -5.6 ± 0.2 |
| cyclobutyl | 70.5 ± 2.0 | -5.6 ± 0.3 |
| aminomethyl | 70.5 ± 2.0 | -5.9 ± 0.3 |
| isopropyl | 71.9 ± 2.0 | -5.4 ± 0.2 |
| trifluoromethyl | 72.5 ± 0.5 | -5.3 ± 0.5 |